Easiest reactions found, calculated (electronic energies, gas phase; reactants and products apart; closed-shell steps only; from a machine-learned potential)

reaction, reaction energy, barrier (kcal/mol)
CC=C=NCF.O=C=CC1OO1>>C[C@@H]1/C(=N\CF)C(=O)[C@@H]1C1OO1  -29.4 ± 0.9  24.6 ± 0.8
CCC1=C(C)C1(C)SCCN>>C=CSC1(C)C(C)=C1CC.N  14.8 ± 0.8  68.0 ± 0.8
CCC1=C(C)C1(C)SCCN>>C.C=C1C(CC)=C1SCCN  22.6 ± 0.8  88.3 ± 0.9
C/N=C(/CO)C(O)=C=O>>C=N/C(CO)=C(/O)C=O  -14.2 ± 0.6  18.9 ± 0.6
C/N=C(/CO)C(O)=C=O>>CN/C(C=O)=C(\O)C=O  -27.7 ± 0.7  31.4 ± 0.7
C/N=C(/CO)C(O)=C=O>>C/N=C1/COC(=O)C1O  -32.6 ± 0.6  45.8 ± 0.7
C/N=C(/CO)C(O)=C=O>>CN/C(=C/O)C(O)=C=O  5.3 ± 0.6  59.8 ± 0.6
C/N=C(/CO)C(O)=C=O>>O=C1CNC(CO)=C1O  -34.5 ± 0.7  63.4 ± 0.7
COCC(O)C#CCl>>COCC=C=C(O)Cl  -5.3 ± 0.6  69.2 ± 0.6
COCC(O)C#CCl>>CO/C=C/C#CCl.O  6.4 ± 0.6  75.5 ± 0.6
COCC(O)C#CCl>>CO/C=C\C#CCl.O  6.3 ± 0.6  76.1 ± 0.6
COCC(O)C#CCl>>COCC1O/C1=C/Cl  0.6 ± 0.6  82.8 ± 0.6
COCC(O)C#CCl>>COC(C#CCl)CO  -1.6 ± 0.6  87.0 ± 0.6
COCC(O)C#CCl>>COCC1OC=C1Cl  -4.5 ± 0.6  101.1 ± 0.6
COCC(O)C#CCl>>COC.O=CC#CCl  18.5 ± 0.6  101.7 ± 0.6
CNC(=S)CCl.OC(=S)Br>>CN/C(=C\Cl)SSC(O)Br  0.0 ± 0.7  37.8 ± 0.7
CNC(=S)CCl.OC(=S)Br>>C/N=C(/CCl)SC(O)(S)Br  10.5 ± 0.7  44.8 ± 0.8
CNC(=S)CCl.OC(=S)Br>>C/N=C(/CCl)SSC(O)Br  -1.5 ± 0.7  52.5 ± 0.7
C[C@@H](CF)CC(=O)[C@H](C)O>>C[C@@H](CF)C[C@]1(O)O[C@H]1C  18.8 ± 0.7  54.8 ± 0.7
C[C@@H](CF)CC(=O)[C@H](C)O>>C[C@@H](CF)C[C@@]1(O)O[C@H]1C  20.3 ± 0.7  55.9 ± 0.7
C[C@@H](CF)CC(=O)[C@H](C)O>>C=C(O)C(C)O.C=CCF  40.0 ± 0.7  70.8 ± 0.7
O=C1S[C@@](F)(P)N[C@@H]1C=S>>F.O=C1SC(=P)NC1C=S  3.7 ± 0.7  35.8 ± 0.8
O=C1S[C@@](F)(P)N[C@@H]1C=S>>F.O=C1SC(P)=NC1C=S  4.1 ± 0.7  37.0 ± 0.7
O=C1S[C@@](F)(P)N[C@@H]1C=S>>O=C(S)C(C=S)/N=C(\F)P  10.9 ± 0.7  47.1 ± 0.7
O=C1S[C@@](F)(P)N[C@@H]1C=S>>O=C1C(C=S)NC2(F)S[PH2]12  43.1 ± 0.7  48.6 ± 0.7
O=C1S[C@@](F)(P)N[C@@H]1C=S>>O=C1SC(F)(P)N/C1=C/S  -5.8 ± 0.7  51.6 ± 0.7
C#C[C@@]1([C@@H](C)O)CCNC1>>C=C=C1CCNC1.CC=O  15.8 ± 0.7  48.1 ± 0.7
C#C[C@@]1([C@@H](C)O)CCNC1>>C=C=C(CCN=C)C(C)O  13.6 ± 0.7  62.5 ± 0.7
C#C[C@@]1([C@@H](C)O)CCNC1>>C=C=C1CCNC1.C=CO  25.1 ± 0.7  64.8 ± 0.7
C#C[C@@]1([C@@H](C)O)CCNC1>>C=C1O[C@H](C)[C@@]12CCNC2  -7.7 ± 0.7  79.9 ± 0.7
C#C[C@@]1([C@@H](C)O)CCNC1>>C=C1N2CC[C@@]1([C@@H](C)O)C2  8.2 ± 0.7  83.9 ± 0.8
C#C[C@@]1([C@@H](C)O)CCNC1>>C#CC1CCNC1.CC=O  18.1 ± 0.7  90.9 ± 0.7
CC(C)(C=O)C1CC1>>C=CCC(C)(C)C=O  -6.4 ± 0.3  69.5 ± 2.0
CC(C)(C=O)C1CC1>>C=C(C)C(C)(C)C=O  -8.3 ± 0.3  71.3 ± 2.0
CC(C)(C=O)C1CC1>>C=C(C)C1CC1.C=O  30.1 ± 0.3  79.8 ± 0.4
CC(C)(C=O)C1CC1>>C=O.CC(C)=C1CC1  38.5 ± 0.3  83.3 ± 0.4
CC(C)(C=O)C1CC1>>CC1(C)[CH-][OH+][C@@H]2C[C@@H]21  82.8 ± 0.3  90.5 ± 0.3
C=C1C=CC(=[O+]C(C)=O)C=C1>>CC(=O)/[O+]=C1/C=C=C(C)C=C1  51.6 ± 0.4  77.1 ± 0.4
C=C(C)SC(F)(Cl)OC>>C=C(C)SC(=O)F.CCl  -11.1 ± 0.6  64.8 ± 0.7
C=C(C)SC(F)(Cl)OC>>C=C(C)Cl.COC(F)=S  5.5 ± 0.6  65.7 ± 0.7
C=C(C)SC(F)(Cl)OC>>C=C(C)OC.FC(=S)Cl  19.1 ± 0.6  68.4 ± 0.7
C=C(C)SC(F)(Cl)OC>>CCC(C)=S.O=C(F)Cl  -11.2 ± 0.6  71.8 ± 0.6
C=C(C)SC(F)(Cl)OC>>C=C(C)SC(=O)Cl.CF  -2.6 ± 0.6  74.4 ± 0.6
C=C(C)SC(F)(Cl)OC>>C=C=C.COC(F)(S)Cl  37.7 ± 0.6  83.3 ± 0.7
B1OC2=CP12>>C#COB=P  0.7 ± 0.3  21.6 ± 2.1
B1OC2=CP12>>B1OC=C=P1  -6.5 ± 2.0  50.0 ± 0.4